Calculated relative energies of isomers, eV (gas phase, no zero-point energy; best shapes found)

| isomer | energy |
|---|---|
| Oc1ccccn1 | 0.00 |
| N#C/C=C\C=C\O | 1.43 ± 0.02 |
| N#C/C=C\C=C/O | 1.47 ± 0.02 |
| OC1C=CC=C=N1 | 3.57 ± 0.02 |
| OC1=N[C]C=CC1 | 3.59 ± 0.09 |
| O[C@H]1N=C2C=C[C@@H]21 | 4.68 ± 0.02 |

---

| isomer | energy |
|---|---|
| CN(C(=N)O)C(N)(C=N)ON | 0.00 |
| CN1C(=O)[C@@H](NN)[C@@]1(N)ON | 0.52 ± 0.03 |
| C/N=C(\O)NN/C=C(/N)ON | 1.11 ± 0.03 |
| CN1[C@](N)(ON)[C@@H]2NN[C@@]21O | 1.86 ± 0.03 |

---

| isomer | energy |
|---|---|
| O=C=CC=O | 0.00 |
| C#CC(=O)O | 0.48 ± 0.01 |
| O=C=C=CO | 0.76 ± 0.01 |
| O=CC#CO | 1.61 ± 0.01 |

---

| isomer | energy |
|---|---|
| C/C=C/[SiH](C)OC | 0.00 |
| C/C=C/C[SiH2]OC | 0.53 ± 0.02 |
| CO[C@H]1[SiH2]C[C@@H]1C | 2.09 ± 0.02 |
| C/C=C/[SiH2]COC | 2.10 ± 0.02 |
| C=C[CH-][SiH2][O+](C)C | 3.75 ± 0.02 |